Loss of carbon monoxide: 9 computed examples (electronic energies, gas phase; closed-shell steps only; from a machine-learned potential)

(barrier; kcal/mol)
- N[Si]1(Cl)CCCCC1=O → CCCC[Si](=N)Cl.[C-]#[O+]: 81 ± 1
- CC1C(=O)SC1(C)C → CC1SC1(C)C.[C-]#[O+]: 73 ± 2
- O=CC(=S)C(O)(S)C1CC1 → OC(S)([C]S)C1CC1.[C-]#[O+]: 61 ± 1
- CCC(C=O)C1CC1 → CCCC1CC1.[C-]#[O+]: 86 ± 1
- CCC(=O)CCCN → CCCCCN.[C-]#[O+]: 105 ± 2
- O=C1O[C@]2(F)O[C@H]12 → O=CC(=O)F.[C-]#[O+]: 24 ± 1
- CCC(P)(CO)C(=O)F → CCC(F)(P)CO.[C-]#[O+]: 88 ± 1
- N=C1NC2(CN2)C1=O → N=C=NC1CN1.[C-]#[O+]: 100 ± 1
- C[C@]1(Cl)[C@H]2OC(=O)[C@]21N → C/C(Cl)=C(\N)C=O.[C-]#[O+]: 54 ± 1